Calculated reactions, lowest barriers found (electronic energies, gas phase; relative to separate molecules)

reaction, barrier, reaction energy (kJ/mol)
C=CC=C.O=C(O)CC1CC1>>C=CC(C)OC(=O)CC1CC1  154 ± 2  -57 ± 2
C=CC=C.CC#CCC(=O)O>>C=CC(C)C(C)=C=CC(=O)O  143 ± 2  -103 ± 2
C=CC=C.CC#CCC(=O)O>>C=CC(C)OC(=O)CC#CC  152 ± 2  -58 ± 2
C=CC=C.CC#CCC(=O)O>>CC#CCC1(O)CC=CCO1  155 ± 2  -49 ± 2
C=CC=C.O=C(O)CC(F)F>>C=CC(C)OC(=O)CC(F)F  155 ± 3  -60 ± 3
C=CC=C.O=C(O)CC(F)F>>OC1(CC(F)F)CC=CCO1  182 ± 3  -33 ± 3
C=CC=C.O=C(O)CC(F)F>>C/C=C\CC(F)(F)CC(=O)O  248 ± 9  -111 ± 3
C=CC=C.O=C(O)CBr>>C=CC(C)OC(=O)CBr  138 ± 3  -61 ± 3
C=CC=C.O=C(O)CBr>>OC1(CBr)CC=CCO1  152 ± 3  -55 ± 3
C=CC=C.O=C(O)CBr>>C=CCCOC(=O)CBr  161 ± 3  -51 ± 3
C=CC=C.O=C(O)CBr>>C=CC(C)O/C(O)=C\Br  182 ± 3  54 ± 3
C=CC=C.O=C(O)CBr>>C/C=C\COC(=O)CBr  186 ± 3  -52 ± 3
C=CC=C.O=C(O)CBr>>C/C=C\CC(Br)C(=O)O  201 ± 9  -104 ± 3
C=CC=C.O=C(O)CBr>>C=CCCO/C(O)=C\Br  214 ± 3  66 ± 3